Easiest reactions found, calculated (gas phase, no zero-point energy; relative to separate molecules)

C=CC1CCC1.CCO

| product | barrier (kcal/mol) | reaction energy (kcal/mol) | kind |
|---|---|---|---|
| CCOC(C)C1CCC1 | 50.1 ± 0.4 | -19.0 ± 0.4 | addition |
| CCOCCC1CCC1 | 56.0 ± 0.4 | -14.8 ± 0.4 | addition |

C=Cc1ccncc1.C=P

| product | barrier (kcal/mol) | reaction energy (kcal/mol) | kind |
|---|---|---|---|
| C=CC1=C[C@@H]2CP[C@H]1C=N2 | 13.0 ± 0.7 | -16.2 ± 0.7 | [4+2] cycloaddition |
| C1=CC2=CCCPC2C=N1 | 14.7 ± 0.7 | -19.0 ± 0.7 | cycloaddition |
| C=CC1=C[C@@H]2N=C[C@H]1CP2 | 16.0 ± 0.7 | -14.5 ± 0.7 | [4+2] cycloaddition |
| C=PCCc1ccncc1 | 24.5 ± 0.7 | -25.6 ± 0.7 | addition |
| C=C=C1C=CN=CC1PC | 40.1 ± 0.7 | +11.7 ± 0.7 | addition |